Calculated relative energies of isomers, kcal/mol (electronic energies, gas phase; best shapes found; ±0.6 kcal/mol)

C=CCC(C=N)N(C)C < C=CC/N=C/CN(C)C < C=CCN/C=C/N(C)C < CN(C)[C@H]1C[C@@H]2CN[C@@H]21
0, 3, 6, 16